Calculated reactions (electronic energies, gas phase; closed-shell steps only)

reaction, barrier (kcal/mol)
C=CC/C=C/C=O>>C1=C[C@@H]2C[C@@H]2CO1  49.1 ± 0.3
C=CC/C=C/C=O>>C[C@@H]1C[C@@H]1C=C=O  60.1 ± 0.3
C=CC/C=C/C=O>>O=C[C@@H]1C[C@H]2C[C@H]21  68.1 ± 2.0
C=CC/C=C/C=O>>C#CC=O.C=CC  70.4 ± 0.3
C=CC/C=C/C=O>>C=C1CC1/C=C\O  71.5 ± 0.3
C=CC/C=C/C=O>>C=CCC=C=CO  73.1 ± 0.3
C=CC/C=C/C=O>>C#C.C=CCC=O  73.6 ± 0.3
C#CC/C=C/C=O>>C1=CC2CC2=CO1  49.8 ± 0.3
C#CC/C=C/C=O>>C=C1CC1C=C=O  59.1 ± 0.3
C#CC/C=C/C=O>>C#CCC=C=CO  72.7 ± 0.3
O=C/C=C/Cc1ccccc1>>O=C[C@@H]1C[C@@H]1c1ccccc1  61.0 ± 0.4
O=C/C=C/Cc1ccccc1>>O=C/C=C/C=C1\C=CC=CC1  90.6 ± 0.5
O=C/C=C/Cc1ccccc1>>O=C/C=C/C=C1/C=CC=CC1  93.5 ± 0.4
O=C/C=C\c1ccco1>>C1=COC2C=COC2=C1  32.6 ± 0.4
O=C/C=C\c1ccco1>>O=C=C/C=C1\CC=CO1  44.8 ± 0.4
O=C/C=C\c1ccco1>>C1=C[C@@H]2C(=C[C@H]3O[C@@H]23)O1  61.1 ± 0.4
O=C/C=C\c1ccco1>>O=C1CC=C2OC=CC12  67.7 ± 0.4
C[Si](C)(C)/C=C/C=O>>C[Si](C)(C)C1C=CO1  54.7 ± 0.6
C[Si](C)(C)/C=C/C=O>>C[Si]1(C)CC1/C=C\O  64.5 ± 0.6
C[Si](C)(C)/C=C/C=O>>C[Si](C)(C)C=C=CO  74.1 ± 0.6
C[Si](C)(C)/C=C/C=O>>C#C[Si](C)(C)C.[C-]#[O+].[H][H]  81.1 ± 0.6
C[Si](C)(C)/C=C/C=O>>C[Si]1(C)CC1CC=O  82.9 ± 2.1
C[Si](C)(C)/C=C/C=O>>C=CC=O.C=[Si](C)C  92.9 ± 0.6
O=C/C=C\S>>O/C=C\C=S  4.3 ± 0.3
O=C/C=C\S>>O=CC1CS1  55.0 ± 2.0
O=C/C=C\S>>OC=C=CS  73.0 ± 0.3